Computed reactions and barriers (gas phase, no zero-point energy; products apart, ions in contact; closed-shell steps only)

C=C(C)C1=C(Cl)C=[CH:1][CH2:2]1 → C=C(C)C1=[CH:2][CH2:1]C=C1Cl ([1,5] hydrogen shift): broken C2-H3; formed C1-H3; reaction energy +8 ± 3 kJ/mol   Ea = 133 ± 3 kJ/mol

C=C(C)[C:1]1=C(Cl)C=C[CH2:2]1 → C=C(C)[CH:1]1C(Cl)=CC=[CH:2]1 ([1,5] hydrogen shift): broken C2-H3; formed C1-H3; reaction energy +18 ± 3 kJ/mol   Ea = 141 ± 3 kJ/mol

CC(C1=[C:2](Cl)C=CC1)=[CH2:1] → CC1=C2CC=C[C:2]2(Cl)[CH2:1]1 (ring closure (ring of 4)): formed C1-C2; reaction energy +88 ± 3 kJ/mol   Ea = 229 ± 3 kJ/mol

CC(C1=C(Cl)C=C[CH2:2]1)=[CH2:1] → CC(=C1C(Cl)=CC=[CH:2]1)[CH3:1] ([1,7] hydrogen shift): broken C2-H3; formed C1-H3; reaction energy -4 ± 3 kJ/mol   Ea = 302 ± 3 kJ/mol

---

CCC1CC2([SiH3])[O+:2]([BH-:1]1C)[N:3]2[CH3:4] → CC[C@@H]1C[C@]([SiH3])([N:3]=[CH2:4])[O:2][B:1]1C.[H:5][H:6] (loss of hydrogen): broken B1-H5, O2-N3, C4-H6; formed H5-H6; reaction energy -251 ± 3 kJ/mol   Ea = 56 ± 3 kJ/mol

CCC1CC2([SiH3])[O+:1]([BH-]1C)[N:2]2[CH3:3] → CCC1CC([SiH3])([N:2]=[CH2:3])[OH+:1][BH-]1C (rearrangement): broken O1-N2, C3-H4; formed O1-H4; reaction energy -164 ± 3 kJ/mol   Ea = 190 ± 3 kJ/mol

---

CC[O:1][CH:2](C1CC1)[CH3:3] → C1CC1[CH:2]=[CH2:3].CC[OH:1] (loss of ethanol): broken O1-C2, C3-H4; formed O1-H4; reaction energy +78 ± 1 kJ/mol   Ea = 290 ± 1 kJ/mol

CCOC(C)[CH:1]1[CH2:2][CH2:3]1 → CCOC(C)[CH2:1][CH:3]=[CH2:2] (rearrangement): broken C1-C2, C3-H4; formed C1-H4; reaction energy -21 ± 1 kJ/mol   Ea = 297 ± 8 kJ/mol

CCOC(C)[CH:1]1[CH2:2][CH2:3]1 → CCOC(C)[C:1](=[CH2:2])[CH3:3] (rearrangement): broken C1-H4, C2-C3; formed C3-H4; reaction energy -36 ± 1 kJ/mol   Ea = 302 ± 9 kJ/mol

CC(C1CC1)[O:3][CH2:2][CH3:1] → CC(C1CC1)[OH:3].[CH2:1]=[CH2:2] (loss of ethylene): broken C1-H4, C2-O3; formed O3-H4; reaction energy +74 ± 1 kJ/mol   Ea = 306 ± 1 kJ/mol

CCO[CH:1](C)[CH:2]1C[CH2:3]1 → CCO/[C:1](C)=[CH:2]/C[CH3:3] (rearrangement): broken C1-H4, C2-C3; formed C3-H4; reaction energy -44 ± 1 kJ/mol   Ea = 333 ± 8 kJ/mol

---

C[C@H](N)C[N:3]([C@H](C)Cl)[CH2:2][NH:1]C → C[C@H](N)C[NH:3][C@H](C)Cl.C[N:1]=[CH2:2] (fragmentation): broken N1-H4, C2-N3; formed N3-H4; reaction energy +61 ± 3 kJ/mol   Ea = 276 ± 3 kJ/mol

---

CPC[C:2](C)([O:1]C)[OH:3] → CPC[C:2](C)=[O:3].C[OH:1] (loss of methanol): broken O1-C2, O3-H4; formed O1-H4; reaction energy +38 ± 2 kJ/mol   Ea = 187 ± 2 kJ/mol

CO[C:1](CPC)([CH3:2])[OH:3] → CO[C:1](CPC)=[CH2:2].[OH2:3] (loss of water): broken C1-O3, C2-H4; formed O3-H4; reaction energy +90 ± 2 kJ/mol   Ea = 276 ± 2 kJ/mol

CO[C:1](C)([OH:2])[CH2:3]PC → CO/[C:1](C)=[CH:3]\PC.[OH2:2] (loss of water): broken C1-O2, C3-H4; formed O2-H4; reaction energy +80 ± 2 kJ/mol   Ea = 281 ± 3 kJ/mol

CO[C:1](C)([OH:2])[CH2:3]PC → CO[C:1](C)=[O:2].CP[CH3:3] (fragmentation): broken C1-C3, O2-H4; formed C3-H4; reaction energy -14 ± 2 kJ/mol   Ea = 315 ± 2 kJ/mol

CO[C:1](CPC)([CH3:2])[OH:3] → CO[C:1](CPC)=[O:3].[CH4:2] (loss of methane): broken C1-C2, O3-H4; formed C2-H4; reaction energy -23 ± 2 kJ/mol   Ea = 332 ± 2 kJ/mol

---

CC(C)(C)[N:2](C#[S+:3])[CH2:1][OH:4] → CC(C)(C)[N:2]=C=[SH+:3].[CH2:1]=[O:4] (loss of formaldehyde): broken C1-N2, O4-H5; formed S3-H5; reaction energy +39 ± 3 kJ/mol   Ea = 92 ± 3 kJ/mol

CC(C)(C)N([CH2:1][OH:3])[C:2]#[S+] → CC(C)(C)[N+](=[CH2:1])[C:2](=S)[OH:3] ([1,3] shift of a group): broken C1-O3; formed C2-O3; reaction energy -17 ± 3 kJ/mol   Ea = 174 ± 3 kJ/mol

C[C:3](C)([N:2](C#[S+])[CH2:1]O)[CH3:4] → C[C:3](C)=[N:2]C#[S+].O[CH2:1][CH3:4] (loss of ethanol): broken C1-N2, C3-C4; formed C1-C4; reaction energy +37 ± 3 kJ/mol   Ea = 298 ± 3 kJ/mol

CC(C)(C)[N:1](C[OH:3])[C:2]#[S+] → CC(C)(C)[NH+:1]1C[O:3][C:2]1=S (rearrangement): broken O3-H4; formed N1-H4, C2-O3; reaction energy +36 ± 3 kJ/mol   Ea = 325 ± 3 kJ/mol

C[C:3](C)(N(CO)[C:1]#[S+:2])[CH3:4] → C[C:3]1(C)[N+](CO)=[C:1]1[S:2][CH3:4] (rearrangement): broken C3-C4; formed C1-C3, S2-C4; reaction energy +72 ± 3 kJ/mol   Ea = 397 ± 9 kJ/mol

---

O=[C:1]=C(O)[CH2:2][S:3][CH:4]1C[O:5]1 → O=[C:1](C(O)=[CH2:2])[O:5]C[CH:4]=[S:3] (rearrangement): broken C2-S3, C4-O5; formed C1-O5; reaction energy -171 ± 3 kJ/mol   Ea = 110 ± 3 kJ/mol

O=[C:1]=C(O)[CH2:2][S:3][CH:4]1CO1 → C1O[C:4]1=[S:3].O=[CH:1]C(O)=[CH2:2] (fragmentation): broken C2-S3, C4-H5; formed C1-H5; reaction energy +7 ± 3 kJ/mol   Ea = 205 ± 3 kJ/mol

O[C:2](=C=[O:1])CS[CH:3]1O[CH2:4]1 → O[C@@:2]12[C][O:1][CH2:4]O[C@@H:3]1SC2 (rearrangement): broken C3-C4; formed O1-C4, C2-C3; reaction energy +102 ± 3 kJ/mol   Ea = 334 ± 3 kJ/mol

---

CO/C=[C:1]1/C(C)=C(Br)[CH2:2]1 → COC=[C:1]=C(C)C(Br)=[CH2:2] (ring opening): broken C1-C2; reaction energy +32 ± 3 kJ/mol   Ea = 179 ± 3 kJ/mol

CC1=[C:3](Br)C/C1=[CH:2]\O[CH3:1] → CC1=C([C@@H:2]2O[CH2:1]2)C[C@@H:3]1Br (rearrangement): broken C1-H4; formed C1-C2, C3-H4; reaction energy +7 ± 3 kJ/mol   Ea = 357 ± 3 kJ/mol

CO/[CH:1]=C1/C(C)=C(Br)[CH2:2]1 → CO[CH2:1]C1=[CH:2]C(Br)=C1C ([1,3] hydrogen shift): broken C2-H3; formed C1-H3; reaction energy +157 ± 3 kJ/mol   Ea = 377 ± 3 kJ/mol